Calculated barriers (gas phase, electronic energies; closed-shell steps only; machine-learned potential, ±0.9 kcal/mol)

# C=Cc1cccc(S(=O)(=O)OC)c1
- C=CC1=CC2=S(=O)(O)OCC2C=C1: barrier 104.5 kcal/mol